[1,5] hydrogen shift, calculated (gas phase, no zero-point energy; closed-shell steps only)

barrier, reaction energy in kcal/mol
CNC(=O)C#CCO → CNC(O)=C=C=CO: 53.5 ± 0.6, 26.9 ± 0.6
CC#CC#CCC → CC=C=C=C=CC: 81.3 ± 0.3, 9.6 ± 0.3
CC(C)NC(F)(F)N=C=O → CC(C)=[NH+]C(F)(F)/N=C/[O-]: 43.4 ± 0.7, 36.4 ± 0.7
CC1=CCCCC1=C=CS → CC1=C(/C=C/S)CCC=C1: 64.9 ± 0.7, -12.4 ± 0.7
C=C1O/C(=C/C)C(=O)CS1 → C=CC1=C(O)CSC(=C)O1: 35.7 ± 0.7, 10.8 ± 0.7
C=C1N=C(C)COC1C → C=C1COC(C)C(C)=N1: 93.4 ± 0.6, 0.4 ± 0.6